Calculated reactions, lowest barriers found (gas phase, no zero-point energy; products apart; closed-shell steps only; from a machine-learned potential, ±0.6 kcal/mol)

reactant: C=C=C(C(S)S)N(N)CC=N
product: C=C[C@@]1(N(N)CC=N)S[C@H]1S
barrier: 24.4 kcal/mol
reaction energy: -17.5 kcal/mol

reactant: C=C=C(C(S)S)N(N)CC=N
product: C=CNC(=C)/C(=N\N)C(S)S
barrier: 34.7 kcal/mol
reaction energy: -28.6 kcal/mol

reactant: C=C=C(C(S)S)N(N)CC=N
product: C=C=C(C=S)N(N)CC=N.S
barrier: 44.8 kcal/mol
reaction energy: 16.8 kcal/mol

reactant: C=C(O)[C@@H](C)[C@H](F)Cl
product: CC(=O)[C@@H](C)[C@H](F)Cl
barrier: 59.1 kcal/mol
reaction energy: -11.1 kcal/mol

reactant: C=C(O)[C@@H](C)[C@H](F)Cl
product: C=C(O)/C(C)=C/F.Cl
barrier: 61.8 kcal/mol
reaction energy: 16.0 kcal/mol

reactant: C=C(O)[C@@H](C)[C@H](F)Cl
product: C=C(O)/C(C)=C\Cl.F
barrier: 67.4 kcal/mol
reaction energy: 13.5 kcal/mol

reactant: C=C(O)[C@@H](C)[C@H](F)Cl
product: C=C=C(C)C(F)Cl.O
barrier: 80.7 kcal/mol
reaction energy: 28.8 kcal/mol

reactant: C=C(O)[C@@H](C)[C@H](F)Cl
product: C#C[C@@H](C)[C@H](F)Cl.O
barrier: 84.6 kcal/mol
reaction energy: 31.4 kcal/mol

reactant: C=C(O)[C@@H](C)[C@H](F)Cl
product: C=C=O.CCC(F)Cl
barrier: 93.3 kcal/mol
reaction energy: 16.1 kcal/mol